Calculated start, saddle point and product (gas phase, electronic energies; machine-learned potential, ±5 kJ/mol)

CC1=C(Cl)CCS1 → CC(=S)C1(Cl)CC1 ([1,3] shift of a group)

14
reactant, positions in Å
C -1.6 -1.6 0.1
C -0.5 -0.6 0.1
C -0.1 0.3 -0.8
Cl -0.9 0.3 -2.4
C 1.1 1.1 -0.6
C 1.2 1.1 0.9
S 0.5 -0.5 1.5
H -2.3 -1.4 0.9
H -1.2 -2.6 0.3
H -2.1 -1.6 -0.9
H 1.9 0.6 -1.1
H 1.0 2.1 -1.0
H 0.7 1.9 1.4
H 2.3 1.2 1.3

14
transition state, 275 kJ/mol above the reactant
C -1.4 -1.7 -0.0
C -0.3 -0.8 0.3
C -0.1 0.3 -0.5
Cl -1.4 0.8 -1.6
C 1.2 1.1 -0.7
C 1.1 1.7 0.7
S 0.6 -1.0 1.7
H -2.4 -1.4 0.3
H -1.2 -2.7 0.5
H -1.5 -1.9 -1.1
H 2.0 0.4 -0.8
H 1.1 1.8 -1.5
H 0.3 2.4 0.9
H 1.8 1.4 1.5

14
product, +99 kJ/mol relative to the reactant
C -1.2 -1.8 -0.1
C -0.1 -0.8 0.4
C -0.1 0.5 -0.2
Cl -1.5 1.0 -1.1
C 1.2 1.1 -0.7
C 0.6 1.6 0.6
S 1.0 -1.3 1.4
H -2.2 -1.4 0.2
H -1.1 -2.7 0.4
H -1.2 -1.8 -1.1
H 2.1 0.4 -0.5
H 1.2 1.7 -1.6
H 0.1 2.6 0.5
H 1.0 1.4 1.5

Changing bonds at start, saddle and product (Å; atoms numbered as listed): C6–S7 1.82, 2.89, 3.14; C3–C6 2.40, 2.20, 1.51